Computed reactions, easiest found (gas phase, no zero-point energy; products apart; closed-shell steps only; from a machine-learned potential)

{"reactant": "CC(=N)OCc1ccco1", "reactions_kcal_mol": [{"product": "C=C1OC=CC1OC(C)=N", "barrier": 62.6, "reaction_energy": 15.4, "error": 0.7, "type": "[1,3] shift of a group"}, {"product": "CC#N.OCc1ccco1", "barrier": 66.0, "reaction_energy": 11.1, "error": 0.7}, {"product": "CC=N.O=Cc1ccco1", "barrier": 84.3, "reaction_energy": 19.2, "error": 0.7}, {"product": "CC(=N)OC=C=C/C=C\\O", "barrier": 87.1, "reaction_energy": 35.7, "error": 0.7}, {"product": "CC(=N)O/C=C1\\C=CCO1", "barrier": 88.3, "reaction_energy": 17.5, "error": 0.7, "type": "[1,5] hydrogen shift"}, {"product": "CC(=N)OCC=C=CC=O", "barrier": 95.2, "reaction_energy": 29.5, "error": 0.7}, {"product": "C.N#COCc1ccco1", "barrier": 106.5, "reaction_energy": 25.6, "error": 0.7, "type": "loss of methane"}]}


{"reactant": "C#CCOC(=N)CC=C", "reactions_kcal_mol": [{"product": "C=C=CNC(=O)CC=C", "barrier": 41.5, "reaction_energy": -19.2, "error": 0.6, "type": "[3,3] sigmatropic shift"}, {"product": "CC1C=C=COC(=N)C1", "barrier": 50.8, "reaction_energy": -6.2, "error": 0.7}, {"product": "C#CCO.C=CCC#N", "barrier": 65.1, "reaction_energy": 11.8, "error": 0.6}, {"product": "N=C1C[C@@]23C[C@]2(CO1)C3", "barrier": 78.3, "reaction_energy": -9.1, "error": 0.7}]}


{"reactant": "CP(C)C(O)S", "reactions_kcal_mol": [{"product": "CP(C)C=S.O", "barrier": 41.6, "reaction_energy": 9.8, "error": 0.4, "type": "loss of water"}, {"product": "CP(C)C=O.S", "barrier": 45.0, "reaction_energy": 13.0, "error": 0.4, "type": "loss of hydrogen sulfide"}, {"product": "CPC.OC=S", "barrier": 61.1, "reaction_energy": 13.6, "error": 0.5}, {"product": "CP(C)C(O)=S.[H][H]", "barrier": 79.7, "reaction_energy": 21.4, "error": 0.5, "type": "loss of hydrogen"}, {"product": "CP(C)C(=O)S.[H][H]", "barrier": 90.0, "reaction_energy": 17.9, "error": 0.4, "type": "loss of hydrogen"}]}


{"reactant": "N=C1OC[SiH2]SC1=S", "reactions_kcal_mol": [{"product": "C[SiH]1OC(=N)C(=S)S1", "barrier": 46.4, "reaction_energy": -57.2, "error": 0.7}, {"product": "N=C(C=S)OC[SiH]=S", "barrier": 48.3, "reaction_energy": 6.0, "error": 0.6}, {"product": "SC12N=C1OC[SiH2]S2", "barrier": 49.1, "reaction_energy": 32.8, "error": 2.1}, {"product": "N=C1OC[SiH]=[S+][C-]1S", "barrier": 52.2, "reaction_energy": 29.5, "error": 2.1, "type": "[1,4] hydrogen shift"}, {"product": "N#CC(=S)S[SiH2]CO", "barrier": 58.1, "reaction_energy": 2.1, "error": 0.6}, {"product": "N=C=C(S)S[SiH2]C=O", "barrier": 60.8, "reaction_energy": 22.1, "error": 0.6}]}


{"reactant": "CCN(C)C1OCSC1=S", "reactions_kcal_mol": [{"product": "C=NCC.SC1=COCS1", "barrier": 50.3, "reaction_energy": 27.8, "error": 0.7}, {"product": "CCN(C)C(C=S)OC=S", "barrier": 69.5, "reaction_energy": 15.2, "error": 0.7}, {"product": "CCN(C)C1=C(S)SCO1", "barrier": 70.3, "reaction_energy": 6.2, "error": 0.7, "type": "[1,3] hydrogen shift"}, {"product": "CCN(C)C(=C=S)OCS", "barrier": 76.0, "reaction_energy": 34.4, "error": 0.7}, {"product": "CN1CC[C@]2(S)SCO[C@@H]12", "barrier": 91.7, "reaction_energy": 4.9, "error": 0.7}, {"product": "CN1CCCSC(=S)C1O", "barrier": 95.8, "reaction_energy": -5.3, "error": 0.8}]}


{"reactant": "CC#C[C@H]1N[C@H](O)O1", "reactions_kcal_mol": [{"product": "CC#CC=O.N=CO", "barrier": 34.4, "reaction_energy": -5.4, "error": 0.6, "type": "retro-[2+2] cycloaddition"}, {"product": "CC#CC(N)OC=O", "barrier": 37.6, "reaction_energy": -26.1, "error": 0.6}, {"product": "CC#CC(O)NC=O", "barrier": 41.7, "reaction_energy": -29.3, "error": 0.6}]}